Calculated barriers (gas phase, electronic energies; relative to separate molecules)

reaction, barrier (kJ/mol)
CC(C)CS.c1cc[nH]c1 >> CC(C)CSC1C=CCN1  168 ± 3
CC(C)CS.c1cc[nH]c1 >> CC(C)CSC1CC=CN1  191 ± 3
CC(C)CS.c1cc[nH]c1 >> CC(C)[C@H](S)[C@@H]1C=CCN1  279 ± 9
CC(C)CS.c1cc[nH]c1 >> CC(C)[C@H](S)[C@H]1C=CCN1  286 ± 3
CC(C)CS.c1cc[nH]c1 >> CC(C)[C@H](S)[C@H]1CC=CN1  394 ± 3